Isomers by computed energy, kJ/mol (electronic energies, gas phase; best shapes found; ±3 kJ/mol)

| isomer | energy |
|---|---|
| CBON/C(=C/C(=O)S)NN | 0 |
| NNC1(CC(O)=S)CBON1 | 1 |
| NN/C(=C/C(O)=S)CBON | 14 |
| NNC1(/C=C(\O)S)CBON1 | 48 |
| [NH3+]NC1(/C=C(\O)[S-])CBON1 | 141 |

---

| isomer | energy |
|---|---|
| CCC1=NCCO1 | 0 |
| C/C=N\C(=O)CC | 4 |
| C/C=C1/NCCO1 | 61 |
| CCC(=O)N1CC1 | 73 |